Calculated start, saddle point and product (gas phase, electronic energies; ±2 kJ/mol)

O=C1CNC(S)N1 → O=C1C[NH2+]C([S-])N1 ([1,3] hydrogen shift)

Start (Å)
O 2.576 -0.587 -0.233
C 1.417 -0.256 -0.154
C 0.845 0.923 0.613
N -0.587 0.632 0.643
C -0.902 -0.190 -0.513
S -2.298 -1.308 -0.218
N 0.349 -0.857 -0.750
H 1.110 1.840 0.075
H 1.271 0.964 1.611
H -1.173 1.451 0.686
H -1.216 0.384 -1.394
H -1.824 -1.754 0.951
H 0.440 -1.656 -1.350

Saddle point (Å), 120 kJ/mol above the start
O 2.184 0.774 -1.199
C 1.128 0.517 -0.676
C 0.891 0.406 0.825
N -0.443 -0.207 0.922
C -1.136 -0.158 -0.426
S -1.631 -1.883 -0.543
N -0.067 0.289 -1.285
H 1.648 -0.233 1.270
H 0.931 1.392 1.283
H -1.030 0.174 1.655
H -1.966 0.547 -0.429
H -0.659 -1.472 0.765
H -0.098 0.102 -2.272

Product (Å), +76 kJ/mol from the start
O 2.179 0.820 -1.162
C 1.113 0.514 -0.681
C 0.815 0.515 0.820
N -0.394 -0.335 0.904
C -1.157 -0.238 -0.461
S -1.975 -1.736 -0.772
N -0.014 0.103 -1.301
H 1.644 0.099 1.381
H 0.590 1.519 1.170
H -1.034 -0.126 1.664
H -1.810 0.631 -0.346
H -0.188 -1.338 0.939
H -0.022 -0.179 -2.267

Bond lengths, start to saddle to product (Å; atoms in order): S6–H12 1.34, 1.68, 2.51; N4–H12 2.71, 1.29, 1.03


NCOC#CC1(C(=O)O)CC1 → NCOC=C=C1CC1.O=C=O (loss of carbon dioxide)

Start (Å)
N -2.026 0.252 3.890
C -1.373 0.523 2.680
O -1.090 -0.728 1.935
C -0.472 -0.520 0.813
C 0.116 -0.313 -0.223
C 0.791 -0.115 -1.480
C -0.046 -0.080 -2.727
O 0.421 0.068 -3.823
O -1.368 -0.224 -2.544
C 2.024 0.777 -1.524
C 2.188 -0.689 -1.668
H -1.468 -0.302 4.520
H -2.930 -0.177 3.762
H -0.411 0.999 2.853
H -1.991 1.136 2.030
H -1.531 -0.338 -1.597
H 2.118 1.378 -2.415
H 2.299 1.239 -0.590
H 2.574 -1.249 -0.832
H 2.394 -1.073 -2.655

Saddle point (Å), 207 kJ/mol above the start
N -2.953 0.277 3.180
C -2.218 0.587 2.024
O -1.070 -0.320 1.873
C -0.430 -0.158 0.725
C 0.718 -0.250 0.177
C 1.361 -0.187 -1.037
C 0.128 0.243 -2.241
O 0.682 0.331 -3.309
O -1.017 0.374 -1.805
C 2.711 0.374 -1.351
C 2.420 -1.087 -1.595
H -2.408 0.376 4.022
H -3.356 -0.647 3.144
H -1.818 1.597 2.086
H -2.836 0.482 1.134
H -0.944 0.133 -0.337
H 2.766 1.005 -2.224
H 3.342 0.637 -0.515
H 2.851 -1.814 -0.924
H 2.288 -1.387 -2.623

Product (Å), -1 kJ/mol from the start
N -2.546 0.115 3.502
C -2.175 0.554 2.205
O -1.085 -0.228 1.688
C -0.826 0.027 0.368
C 0.372 -0.108 -0.153
C 1.528 -0.273 -0.703
C -0.301 0.505 -3.288
O 0.754 0.358 -3.750
O -1.362 0.657 -2.847
C 2.825 0.301 -1.100
C 2.506 -1.173 -1.336
H -1.775 0.208 4.146
H -2.822 -0.856 3.485
H -1.865 1.599 2.248
H -3.024 0.460 1.526
H -1.675 0.313 -0.246
H 2.845 0.947 -1.966
H 3.527 0.544 -0.316
H 2.995 -1.902 -0.706
H 2.320 -1.484 -2.354

Changing bonds at start, saddle and product (Å; atoms numbered as listed): C6–C7 1.50, 1.78, 3.26; O9–H16 0.97, 1.49, 2.64; C4–H16 2.64, 1.22, 1.09


CC#C/C(=C/F)NC → C=[NH+][C-](C#CC)CF ([1,4] hydrogen shift)

Start (Å)
C -1.171 -0.400 3.224
C -0.536 -0.308 1.913
C -0.005 -0.246 0.831
C 0.582 -0.112 -0.468
C 1.545 -0.985 -0.804
F 2.196 -0.924 -1.983
N 0.117 0.956 -1.235
C 0.147 0.876 -2.688
H -1.804 0.467 3.400
H -0.423 -0.442 4.013
H -1.791 -1.292 3.291
H 1.884 -1.774 -0.156
H -0.763 1.288 -0.878
H 1.165 0.969 -3.054
H -0.433 1.707 -3.080
H -0.272 -0.060 -3.066

Saddle point (Å), 209 kJ/mol above the start
C -0.957 -0.347 3.333
C -0.478 -0.199 1.964
C -0.070 -0.078 0.831
C 0.418 0.054 -0.490
C 1.094 -0.957 -1.226
F 2.297 -0.612 -1.842
N -0.061 1.016 -1.309
C 0.151 0.796 -2.668
H -1.584 0.497 3.611
H -0.125 -0.402 4.033
H -1.550 -1.256 3.434
H 1.227 -1.920 -0.748
H -0.821 1.591 -0.984
H 1.165 0.918 -3.017
H -0.596 1.264 -3.299
H 0.325 -0.644 -2.364

Product (Å), +81 kJ/mol from the start
C -0.909 -0.269 3.281
C -0.503 -0.200 1.881
C -0.154 -0.140 0.720
C 0.253 -0.093 -0.627
C 1.157 -1.074 -1.243
F 2.404 -0.513 -1.583
N -0.248 0.880 -1.419
C 0.037 1.192 -2.680
H -1.505 0.604 3.544
H -0.040 -0.290 3.937
H -1.508 -1.157 3.477
H 1.347 -1.897 -0.561
H -0.946 1.456 -0.969
H 0.853 0.699 -3.176
H -0.542 1.970 -3.141
H 0.741 -1.448 -2.184

Bond lengths, start to saddle to product (Å; atoms in order): C8–H16 1.09, 1.48, 2.78; C5–H16 3.05, 1.41, 1.09